[R][SiH2]Cl with formonitrile oxide: calculated barriers against R (gas phase, no zero-point energy; relative to separate molecules; lowest routes found; from a machine-learned potential)

R = silyl: C#[N+][O-].[SiH3][SiH2]Cl → [SiH3][SiH2]O/N=C\Cl

| R | barrier (kcal/mol) | reaction energy (kcal/mol) |
|---|---|---|
| trifluoromethoxy | 18.5 ± 0.7 | -25.7 ± 0.7 |
| trifluoromethyl | 20.5 ± 0.7 | -22.6 ± 0.6 |
| methylsulfinyl | 21.1 ± 0.6 | -22.4 ± 0.6 |
| cyano | 21.7 ± 0.5 | -23.7 ± 0.5 |
| chloro | 22.5 ± 0.4 | -23.9 ± 0.4 |
| hydroxy | 24.7 ± 0.4 | -24.8 ± 0.4 |
| mercapto | 25.0 ± 0.4 | -23.6 ± 0.4 |
| phenoxy | 25.1 ± 0.8 | -24.1 ± 0.8 |
| 4-(trifluoromethyl)phenyl | 25.8 ± 1.1 | -22.7 ± 1.1 |
| oxiranyl | 26.2 ± 0.6 | -22.3 ± 0.6 |
| ethynyl | 26.3 ± 0.5 | -22.9 ± 0.5 |
| 4-fluorophenyl | 26.6 ± 0.8 | -22.7 ± 0.8 |
| vinyl | 27.1 ± 0.5 | -22.1 ± 0.5 |
| silyl | 27.5 ± 0.4 | -21.3 ± 0.4 |
| propynyl | 27.5 ± 0.6 | -22.6 ± 0.6 |
| 4-methoxyphenyl | 27.6 ± 0.9 | -22.5 ± 0.9 |
| 4-methylphenyl | 27.7 ± 0.8 | -22.5 ± 0.8 |
| H | 27.7 ± 0.3 | -22.0 ± 0.4 |
| carbamoyl | 27.8 ± 0.6 | -22.3 ± 0.6 |
| benzyl | 27.9 ± 0.8 | -22.1 ± 0.8 |
| 2-oxopropyl | 27.9 ± 0.6 | -22.8 ± 0.6 |
| isopropyl | 28.9 ± 0.6 | -21.7 ± 0.6 |
| 2-hydroxyethyl | 29.1 ± 0.6 | -21.9 ± 0.6 |